Computed reactions, easiest found (gas phase, electronic energies; reactants and products apart; from a machine-learned potential)

{"reactant": "C=CCN=C=S.C=[N+]=[N-]", "reactions_kcal_mol": [{"product": "S=C=NCC1CCN=N1", "barrier": 14.3, "reaction_energy": -39.5, "error": 0.7, "type": "[3+2] cycloaddition"}, {"product": "S=C=NCC1CN=NC1", "barrier": 14.4, "reaction_energy": -37.5, "error": 0.6, "type": "[3+2] cycloaddition"}, {"product": "C=CCN1CN=NC1=S", "barrier": 31.1, "reaction_energy": -25.9, "error": 0.6, "type": "[3+2] cycloaddition"}, {"product": "C=CC/N=C1/SN1N=C", "barrier": 31.9, "reaction_energy": 20.7, "error": 0.6, "type": "[2+1] cycloaddition"}, {"product": "C#[N+][N-]C(C)CN=C=S", "barrier": 34.4, "reaction_energy": -1.2, "error": 0.6, "type": "addition"}, {"product": "C#[N+][N-]CCCN=C=S", "barrier": 38.1, "reaction_energy": 2.6, "error": 0.6, "type": "addition"}]}


{"reactant": "C=N[C@H]1P[C@@]1(Br)CC", "reactions_kcal_mol": [{"product": "CCC1(Br)C=NCP1", "barrier": 35.4, "reaction_energy": -22.6, "error": 0.6, "type": "[1,3] shift of a group"}, {"product": "C/C=C(/Br)P/C=N/C", "barrier": 49.8, "reaction_energy": 0.4, "error": 0.6}, {"product": "Br.C=NC1P=C1CC", "barrier": 53.0, "reaction_energy": 23.5, "error": 0.6, "type": "loss of hydrogen bromide"}, {"product": "C=NC(P)/C(Br)=C\\C", "barrier": 64.4, "reaction_energy": 6.9, "error": 2.1}]}


{"reactant": "C=CC(=C)C.O=CCN=C=S", "reactions_kcal_mol": [{"product": "C=CC(C)(C)O/C=C\\N=C=S", "barrier": 31.1, "reaction_energy": -10.3, "error": 0.8, "type": "addition"}, {"product": "C=CC(C)CO/C=C\\N=C=S", "barrier": 39.6, "reaction_energy": -7.0, "error": 0.8, "type": "addition"}, {"product": "C=CC(C)CC(=S)/N=C\\C=O", "barrier": 40.7, "reaction_energy": -4.6, "error": 0.8, "type": "addition"}]}


{"reactant": "CC1=C(N=O)OCCC1", "reactions_kcal_mol": [{"product": "C=C1CCCO/C1=N/O", "barrier": 25.5, "reaction_energy": -8.2, "error": 0.6, "type": "[1,5] hydrogen shift"}, {"product": "C=C.C=C(C)C(=O)N=O", "barrier": 56.6, "reaction_energy": 33.2, "error": 2.1, "type": "retro-[4+2] cycloaddition"}, {"product": "C=CCC(C)C(=O)N=O", "barrier": 72.5, "reaction_energy": 10.3, "error": 2.1}, {"product": "C[C@]12C[C@H]1CO/C2=N\\O", "barrier": 84.7, "reaction_energy": -8.1, "error": 0.6}]}